Loss of formic acid, calculated barrier and reaction energy (electronic energies, gas phase; products apart; closed-shell steps only; ±0.5 kcal/mol)

barrier, reaction energy in kcal/mol
CCC(C)NOC=O → CCC(C)=N.O=CO: 44, -27
CC(C)C(C)(C)OC=O → CC(C)=C(C)C.O=CO: 47, 16
CC(C)C(C)(C)OC=O → C=C(C)C(C)C.O=CO: 46, 16
CCC(C)NOC=O → CCC1CN1.O=CO: 57, -5